Calculated barriers for different R in [R]CC(=O)OC(=O)COC(F)(F)F (gas phase, electronic energies; lowest routes found; ±1 kcal/mol)

R = difluoromethyl: O=C(COC(F)(F)F)OC(=O)CC(F)F → O=C(O)COC(F)(F)F.O=C=CC(F)F

barrier, kcal/mol
O=C(COC(F)(F)F)OC(=O)CB(O)O → O=C(O)COC(F)(F)F.O=C=CB(O)O: 35.2
O=C(COC(F)(F)F)OC(=O)CC(F)F → O=C(O)COC(F)(F)F.O=C=CC(F)F: 38.8
CC(=O)OC(=O)COC(F)(F)F → C=C=O.O=C(O)COC(F)(F)F: 39.2
O=C(CBr)OC(=O)COC(F)(F)F → O=C(O)COC(F)(F)F.O=C=CBr: 41.2
CSCC(=O)OC(=O)COC(F)(F)F → CSC=C=O.O=C(O)COC(F)(F)F: 41.6
O=C(CCCl)OC(=O)COC(F)(F)F → O=C(O)COC(F)(F)F.O=C=CCCl: 44.8